Lowest calculated barriers found (gas phase, no zero-point energy; products apart; closed-shell steps only; from a machine-learned potential, ±0.8 kcal/mol)

C[BH2-][O+](C)COCOC(F)(F)F

| product | barrier (kcal/mol) | reaction energy (kcal/mol) |
|---|---|---|
| C.CBOCOCOC(F)(F)F | 62 | -43 |